OCc1ccc(C(F)(F)F)cc1 with 9 partners: lowest calculated barriers found (gas phase, electronic energies; reactants and products apart; from a machine-learned potential, ±4 kJ/mol)

barrier and reaction energy in kJ/mol
formaldehyde oxide → OCC1=CC=C(C(F)(F)F)[C@H]2COO[C@@H]12   20   -146
ozone → OC[C@]12C=CC(C(F)(F)F)=C[C@H]1OOO2   56   -109
phosphaethene → OCC1=C[C@H]2CP[C@@H]1C=C2C(F)(F)F   69   -49
methylborane → CBC1(CO)C=CC(C(F)(F)F)=CC1   71   +1
diazomethane → OC[C@]12C=CC(C(F)(F)F)=C[C@H]1N=NC2   105   -22
hydrazoic acid → OCC1=CC=C(C(F)(F)F)[C@H]2NN=N[C@@H]12   139   +22
hydrogen bromide → OCC1(Br)C=CC(C(F)(F)F)=CC1   152   +37
borane → BC1C=C(C(F)(F)F)CC=C1CO   157   -8
silane → FC(F)(F)c1ccc(CO[SiH3])cc1.[H][H]   158   -67